Easiest reactions found, calculated (gas phase, electronic energies; products apart; machine-learned potential, ±0.7 kcal/mol)

**C=C[C@H](CC)C[C@H](C=C)C(F)(F)F**

| product | barrier (kcal/mol) | reaction energy (kcal/mol) | kind |
|---|---|---|---|
| CCC1=CC[C@H](C)[C@H](C(F)(F)F)C1 | 50.1 | -27.0 |  |

**C=CCCC(C=C)C(N)=O**

| product | barrier (kcal/mol) | reaction energy (kcal/mol) | kind |
|---|---|---|---|
| NC(=O)C1CC=CCCC1 | 46.9 | -19.2 |  |
| C=CCCC(C=C)C(=N)O | 49.2 | 11.9 | [1,3] hydrogen shift |
| C/C=C\C(N)=O.C=CC=C | 53.6 | 18.5 | loss of butadiene |
| C=CCC/C=C/C.N=C=O | 57.4 | 14.1 | loss of isocyanic acid |
| C=CC1CCCCOC1=N | 60.4 | 7.5 |  |
| C=CCCC1CCNC1=O | 83.7 | -14.2 |  |
| C=CCCCC=C.N=C=O | 84.9 | 16.4 | loss of isocyanic acid |
| C=CCC/C(=C\C)C(N)=O | 86.0 | -4.1 | [1,3] hydrogen shift |